Calculated reactions, lowest barriers found (electronic energies, gas phase; products apart; closed-shell steps only)

# C=C1CCCN(C)C1S
1. C=C1CCC[NH+](C)C1[S-]; barrier 26 ± 1 kcal/mol   ΔE = 13 ± 1 kcal/mol  ([1,3] hydrogen shift)
2. C/N=C/CC/C(C)=C\S; barrier 56 ± 1 kcal/mol   ΔE = 4 ± 1 kcal/mol
3. C/N=C\CC/C(C)=C/S; barrier 73 ± 1 kcal/mol   ΔE = 9 ± 1 kcal/mol

# FC#CC1NN1
1. FC1=[C-]C2N[NH+]12; barrier 50 ± 1 kcal/mol   ΔE = 48 ± 1 kcal/mol  (ring closure (ring of 4))
2. F/C=C1\C2NN12; barrier 66 ± 2 kcal/mol   ΔE = 3 ± 1 kcal/mol

# COC(C)(C)C(O)F
1. COC(C)(C)C=O.F; barrier 48 ± 1 kcal/mol   ΔE = 13 ± 1 kcal/mol  (loss of hydrogen fluoride)
2. C=C(C)C(O)F.CO; barrier 71 ± 1 kcal/mol   ΔE = 21 ± 1 kcal/mol  (loss of methanol)
3. COC(F)C(C)(C)O; barrier 91 ± 1 kcal/mol   ΔE = -2 ± 1 kcal/mol
4. COC(C)C.O=CF; barrier 92 ± 1 kcal/mol   ΔE = 11 ± 1 kcal/mol

# CC[C@H]1C(=O)C[C@@]1(Cl)CC=O
1. C=C=O.CC/C=C(/Cl)CC=O; barrier 50 ± 1 kcal/mol   ΔE = 26 ± 1 kcal/mol  (retro-[2+2] cycloaddition)
2. CCC1=C(CC=O)CC1=O.Cl; barrier 53 ± 1 kcal/mol   ΔE = 15 ± 1 kcal/mol  (loss of hydrogen chloride)
3. CCC1C(=O)C=C1CC=O.Cl; barrier 56 ± 1 kcal/mol   ΔE = 18 ± 1 kcal/mol  (loss of hydrogen chloride)
4. CC[C@H]1C(=O)C[C@@]1(Cl)/C=C/O; barrier 67 ± 1 kcal/mol   ΔE = 8 ± 1 kcal/mol  ([1,3] hydrogen shift)
5. CCC(=C=O)C(C)(Cl)CC=O; barrier 75 ± 1 kcal/mol   ΔE = 3 ± 1 kcal/mol
6. CCC1=C(O)CC1(Cl)CC=O; barrier 78 ± 1 kcal/mol   ΔE = 10 ± 1 kcal/mol
7. CC[C@H]1C(O)=C[C@@]1(Cl)CC=O; barrier 79 ± 1 kcal/mol   ΔE = 12 ± 1 kcal/mol